Calculated relative energies of isomers, kJ/mol (gas phase, electronic energies; best shapes found)

C#CC(/C=C/[O-])CC#N < C#CC1C=C([O-])N=CC1 < C=[C-][C@H]1[C@H](C#N)[C@H]1C=O
0, 20 ± 3, 93 ± 3

C=COC1=CC=C(C)C1 < C=COC1C=CC(C)=C1 < C[C@H]1C=C[C@]2(C=CO2)C1 < C[C@]12C=C[C@@]3(C1)O[C@@H]3C2
0, 20 ± 2, 43 ± 2, 187 ± 2

CC(=S)NCCCO < CC1(S)NCCCO1 < C/C(S)=N/CCCO < C/C(S)=N\CCCO < CC1([S-])[NH2+]CCCO1
0, 11 ± 2, 27 ± 2, 47 ± 2, 80 ± 2

C=N[C@H]1NCO[C@@H]1C < C=NC(N=C)C(C)O < C=N/C=N/COCC < C=N/C=N\COCC
0, 34 ± 2, 59 ± 2, 64 ± 2

O=C1S/C1=C\C=S < O=C(C#[S+])/C=C/[S-] < O=C(C#[S+])/C=C\[S-] < O=C1C(=S)C1C=S
0, 109 ± 9, 125 ± 9, 141 ± 2

C=NC1(O)N=CCO1 < CN(O)c1ncco1 < CO/N=C1\N=CCO1 < CN1OC12N=CCO2 < CN1OC12N[C]CO2
0, 94 ± 2, 153 ± 2, 175 ± 2, 314 ± 2